Calculated reactions and barriers (electronic energies, gas phase; reactants and products apart; closed-shell steps only; ±0.03 eV)

CO[CH:4]=[CH2:3].FC[CH2:1]C(F)=[O:2]>>CO[CH:4]([O:2]/C(F)=[CH:1]\CF)[CH3:3]
broken C1-H5; formed O2-C4, H5-C3
barrier 1.61 eV   ΔE +0.14 eV

CO[CH:4]=[CH2:3].FC[CH2:1]C(F)=[O:2]>>CO[CH2:4][CH2:3][O:2]/C(F)=[CH:1]\CF
broken C1-H5; formed O2-C3, H5-C4
barrier 2.46 eV   ΔE +0.61 eV

CO[CH:4]=[CH2:3].O=[C:1](COC(F)(F)F)[F:2]>>CO[CH:4]([F:2])[CH2:3][C:1](=O)COC(F)(F)F
broken C1-F2; formed C1-C3, F2-C4
barrier 1.34 eV   ΔE -0.79 eV

COC=[CH2:3].FC(F)(F)OC[C:1](F)=[O:2]>>CO/C=[CH:3]/[C:1](F)(COC(F)(F)F)[OH:2]
broken C3-H4; formed C1-C3, O2-H4
barrier 2.40 eV   ΔE -0.37 eV

CO[CH:4]=[CH2:3].O=C(F)CO[C:1](F)(F)[F:2]>>CO[CH:4]([F:2])[CH2:3][C:1](F)(F)OCC(=O)F
broken C1-F2; formed C1-C3, F2-C4
barrier 4.04 eV   ΔE -1.05 eV

CO[CH:4]=[CH2:3].O=C(F)[CH2:1]C=[O:2]>>CO[CH:4]([O:2]/C=[CH:1]/C(=O)F)[CH3:3]
broken C1-H5; formed O2-C4, H5-C3
barrier 1.08 eV   ΔE -0.87 eV

CO[CH:4]=[CH2:3].O=C(F)[CH2:1]C=[O:2]>>CO[CH2:4][CH2:3][O:2]/C=[CH:1]\C(=O)F
broken C1-H5; formed O2-C3, H5-C4
barrier 1.84 eV   ΔE -0.26 eV

CO[CH:4]=[CH2:3].O=C[CH2:1]C(F)=[O:2]>>CO[CH2:4][CH2:3][O:2]/C(F)=[CH:1]\C=O
broken C1-H5; formed O2-C3, H5-C4
barrier 2.12 eV   ΔE +0.26 eV

CO[CH:4]=[CH2:3].O=C[CH2:1]C(F)=[O:2]>>CO[CH2:4][CH2:3][O:2]/C(F)=[CH:1]/C=O
broken C1-H5; formed O2-C3, H5-C4
barrier 2.14 eV   ΔE +0.30 eV

C(=[CH2:3])[O:4][CH3:5].O=C(F)C[CH:1]=[O:2]>>O=C(F)C[CH:1]([O:2][CH3:5])[CH2:3]C=[O:4]
broken O4-C5; formed C1-C3, O2-C5
barrier 2.79 eV   ΔE -1.09 eV

COC([CH2:1]C(=O)F)=[O:2].CO[CH:4]=[CH2:3]>>CO/C(=[CH:1]/C(=O)F)[O:2][CH:4](OC)[CH3:3]
broken C1-H5; formed O2-C4, H5-C3
barrier 1.39 eV   ΔE +0.06 eV

COC(=O)C[C:1](=O)[F:2].CO[CH:4]=[CH2:3]>>COC(=O)C[C:1](=O)[CH2:3][CH:4](OC)[F:2]
broken C1-F2; formed C1-C3, F2-C4
barrier 1.52 eV   ΔE -0.75 eV

COC(=O)[CH2:1]C(F)=[O:2].CO[CH:4]=[CH2:3]>>COC(=O)/[CH:1]=C(/F)[O:2][CH2:3][CH2:4]OC
broken C1-H5; formed O2-C3, H5-C4
barrier 2.24 eV   ΔE +0.46 eV

C=[CH:3]OC.CO[C:1](CC(=O)F)=[O:2]>>C=[C:3](OC)[C:1](CC(=O)F)(OC)[OH:2]
broken C3-H4; formed C1-C3, O2-H4
barrier 3.61 eV   ΔE +0.01 eV

CO[CH:3]=[CH2:2].O=C(F)CC(=O)O[CH3:1]>>CO[CH:3]([CH2:1]OC(=O)CC(=O)F)[CH3:2]
broken C1-H4; formed C1-C3, H4-C2
barrier 3.66 eV   ΔE -1.00 eV

C=[CH:3][O:4]C.O=[C:2](F)[CH2:1]B(O)O>>C=[CH:3][CH2:1]B(O)O.C[O:4][C:2](=O)F
broken C1-C2, C3-O4; formed C1-C3, C2-O4
barrier 4.87 eV   ΔE -0.35 eV

CO[CH:4]=[CH2:3].O=C(F)C[CH2:1]C#[CH:2]>>CO[CH:4]([CH:2]=C=[CH:1]CC(=O)F)[CH3:3]
broken C1-H5; formed C2-C4, H5-C3
barrier 1.69 eV   ΔE -1.03 eV

C#CC[CH2:1]C(F)=[O:2].CO[CH:4]=[CH2:3]>>C#CC/[CH:1]=C(\F)[O:2][CH2:3][CH2:4]OC
broken C1-H5; formed O2-C3, H5-C4
barrier 2.33 eV   ΔE +0.66 eV

CO[CH:4]=[CH2:3].O=[C:1](CBr)[F:2]>>CO[CH:4]([F:2])[CH2:3][C:1](=O)CBr
broken C1-F2; formed C1-C3, F2-C4
barrier 1.26 eV   ΔE -0.83 eV

CO[CH:4]=[CH2:3].FC([CH2:1]Br)=[O:2]>>CO[CH2:4][CH2:3][O:2]/C(F)=[CH:1]\Br
broken C1-H5; formed O2-C3, H5-C4
barrier 2.29 eV   ΔE +0.58 eV

CO[CH:4]=[CH2:3].FC([CH2:1]Br)=[O:2]>>CO[CH2:4][CH2:3][O:2]/C(F)=[CH:1]/Br
broken C1-H5; formed O2-C3, H5-C4
barrier 2.35 eV   ΔE +0.58 eV

C[NH2:3].O=C(O)C[C:1](F)=[O:2]>>C[NH:3][C:1](F)(CC(=O)O)[OH:2]
broken N3-H4; formed C1-N3, O2-H4
barrier 1.15 eV   ΔE -0.49 eV

C[NH2:3].O=C(F)C[C:1](O)=[O:2]>>C[NH:3][C:1](O)(CC(=O)F)[OH:2]
broken N3-H4; formed C1-N3, O2-H4
barrier 1.24 eV   ΔE -0.19 eV